Calculated barriers (gas phase, electronic energies; from a machine-learned potential, ±2 kJ/mol)

Reactions of CC(N)/N=C(/Cl)CF
  C/C=N/C(Cl)=C/F.N   Ea = 179 kJ/mol
  C/C=N\C(Cl)=C\F.N   Ea = 226 kJ/mol
  C=C/N=C(/Cl)CF.N   Ea = 303 kJ/mol
  C.N/C=N\C(Cl)=C\F   Ea = 332 kJ/mol